Isomers by computed energy, kJ/mol (gas phase, electronic energies; best shapes found; from a machine-learned potential)

isomer,energy
CC[C@H]1COC(=O)[C@H]1C,0
C[C@H]1C(=O)CC[C@H]1CO,50 ± 2
CCC(CO)C(C)=C=O,143 ± 2
CC[C@H]1[C@@H](O)[C@@]1(C)C=O,147 ± 2

isomer,energy
COP(=O)(CC(=O)NCS)OC,0
COP(O)(=CC(=O)NCS)OC,138 ± 4
COP(=O)(CC(=O)[NH2+]C[S-])OC,150 ± 4

isomer,energy
CN/C(C=S)=C\O,0
C/N=C(/C=S)CO,44 ± 2
CN1/C(=C\O)C1S,153 ± 2

isomer,energy
CC1NC(=O)NC1=O,0
CCNC(=O)N=C=O,65 ± 2
CC1N=C(O)NC1=O,66 ± 2
CC(N=C=O)C(N)=O,67 ± 2
CC1NC(=O)N=C1O,67 ± 2
CC1NC(O)=NC1=O,76 ± 2
C=CC(=O)NC(N)=O,90 ± 2
Cc1[nH]c(=O)[nH]c1O,96 ± 2
CC(N)C(=O)N=C=O,110 ± 2
CC(=C=O)NC(N)=O,158 ± 2

isomer,energy
CC(=O)CCC(=O)NCC=O,0
CC(=O)CCC1=NCC(O)O1,20 ± 3
C/C(O)=C/CC(=O)NCC=O,35 ± 3
CC(=O)CCC(=O)N/C=C/O,41 ± 3

isomer,energy
C=CC1NC(=O)NC1=O,0
C=CCNC(=O)N=C=O,63 ± 3
C=CC1N=C(O)NC1=O,66 ± 3
C=CC1NC(=O)N=C1O,67 ± 3
C=CC(N=C=O)C(N)=O,67 ± 3
C=CC1NC(O)=NC1=O,75 ± 3
C=CC(N)C(=O)N=C=O,111 ± 3
C=CC(N=C=O)C(=N)O,120 ± 3
C[C@H]1N[C@H]1C(=O)N=C=O,136 ± 3
C=C[C@]12NC(=O)N[C@H]1O2,138 ± 3
C=C=CC(=O)NC(=N)O,152 ± 3

isomer,energy
O=c1cc[nH]c(=O)[nH]1,0
O=c1ccnc(O)[nH]1,44 ± 2
O=c1nc(O)cc[nH]1,47 ± 2
O=C1CC=NC(=O)N1,71 ± 2
O=c1cc[nH]c(O)n1,75 ± 2

isomer,energy
CNC(=O)CF,0
COC(=N)CF,73 ± 2
C/N=C(/O)CF,75 ± 2
CN/C(O)=C\F,126 ± 2
[CH2-]/[NH+]=C(\O)CF,251 ± 2

isomer,energy
CCCC(=O)NCB(O)O,0
CCC/C(O)=N\CB(O)O,73 ± 3
CCCC(=N)OCB(O)O,88 ± 3
CC/C=C(\O)NCB(O)O,131 ± 3

isomer,energy
COC(=O)c1cc(=O)[nH]c(=O)[nH]1,0
COC(=O)C1=NC(=O)NC(=O)C1,85 ± 4
COC(=O)/C(=C/C(N)=O)N=C=O,103 ± 4
COC(=O)/C(=C/C(=N)O)N=C=O,151 ± 4